C/C=C/[SiH3] with 5 partners: lowest computed barriers found (electronic energies, gas phase; reactants and products apart; from a machine-learned potential, ±0.7 kcal/mol)

- ozone → C[C@@H]1OOO[C@H]1[SiH3] (barrier 3 kcal/mol, reaction energy -53 kcal/mol)
- pyridine → C[C@@H]1[C@@H]2C=C[C@@H](N=C2)[C@H]1[SiH3] (barrier 29 kcal/mol, reaction energy -2 kcal/mol)
- hydrogen chloride → C=CC.[SiH3]Cl (barrier 31 kcal/mol, reaction energy -22 kcal/mol)
- aniline → C[C@@H]1[C@H]2C=C[C@](N)(C=C2)[C@H]1[SiH3] (barrier 34 kcal/mol, reaction energy 7 kcal/mol)
- dimethylamine → C/C=C/[SiH2]N(C)C.[H][H] (barrier 37 kcal/mol, reaction energy -9 kcal/mol)